Calculated start, saddle point and product (gas phase, electronic energies; machine-learned potential, ±3 kJ/mol)

CN(C)C1(CBr)CC1=O → C=C([O-])C(CBr)=[N+](C)C (ring opening)

Start (Å)
C -1.189 0.435 -1.387
N -0.922 -0.100 -0.065
C -1.535 0.709 0.976
C 0.468 -0.375 0.137
C 0.953 -1.681 -0.424
Br 0.144 -3.193 0.486
C 1.548 0.794 0.038
C 1.195 0.147 1.309
O 1.358 0.107 2.493
H -0.774 1.443 -1.527
H -0.768 -0.217 -2.150
H -2.265 0.482 -1.540
H -1.149 1.739 1.007
H -2.606 0.762 0.786
H -1.374 0.243 1.944
H 0.690 -1.784 -1.473
H 2.026 -1.793 -0.304
H 1.158 1.794 -0.113
H 2.492 0.583 -0.447

Saddle point (Å), 27 kJ/mol above the start
C -1.493 -0.127 -1.249
N -0.919 -0.096 0.086
C -1.490 0.930 0.943
C 0.416 -0.353 0.210
C 1.027 -1.392 -0.675
Br 0.250 -3.144 -0.283
C 1.911 0.910 0.326
C 1.200 0.166 1.330
O 0.968 0.337 2.508
H -1.126 0.702 -1.866
H -1.271 -1.070 -1.742
H -2.573 -0.044 -1.160
H -1.147 1.929 0.645
H -2.572 0.890 0.853
H -1.203 0.755 1.974
H 0.854 -1.227 -1.732
H 2.083 -1.505 -0.477
H 1.947 1.987 0.430
H 2.588 0.453 -0.374

Product (Å), -2 kJ/mol from the start
C -1.719 -0.304 -1.220
N -0.904 0.161 -0.101
C -1.565 1.180 0.719
C 0.353 -0.187 0.061
C 0.958 -1.133 -0.921
Br 0.436 -2.960 -0.452
C 2.485 0.495 0.944
C 1.149 0.254 1.246
O 0.566 0.469 2.339
H -1.656 0.403 -2.048
H -1.415 -1.292 -1.546
H -2.750 -0.353 -0.883
H -1.667 2.084 0.118
H -2.555 0.813 0.981
H -0.971 1.351 1.611
H 0.635 -0.979 -1.945
H 2.033 -1.128 -0.848
H 3.088 1.004 1.681
H 2.948 0.225 0.011

Changing bonds at start, saddle and product (Å; atoms numbered as listed): C4-C7 1.60, 1.96, 2.40